[1,2] shift of a group: 8 computed examples (electronic energies, gas phase; closed-shell steps only; ±0.5 kcal/mol)

(reaction energy; kcal/mol)
CC(O)C(S)(Br)Br | CC(O)[C-](Br)[SH+]Br | 24.8
C[C@@H]1C[C@@H](C)SCP1 | C=[PH]1SC(C)CC1C | 18.0
C=C(CO)P(C)NOC | C=C(CO)P(C)(=N)OC | -59.6
COC1=C(C)C1=S | COC1=C(C)[C]S1 | 32.4
NCC1(CN)BN1 | NC[BH-]1[NH+]=C1CN | 10.7
CC(F)(Br)C#CN | C/C(F)=C(/Br)[C]N | 3.5
CN(N)BC(=N)N=O | CN(N)BNC#[N+][O-] | -20.4
Cn1[c-][n+](C)cc1Cl | C/N=C1\C(Cl)=CN1C | 21.0